Computed activation energies (gas phase, electronic energies; ±0.7 kcal/mol)

O=C(S)[C:1]1(C(Br)=[O:2])N=[C:3]1[SH:4] → O=C(S)/[C:1](N=[C:3]=[S:4])=C(\Br)[OH:2] (rearrangement): broken C1–C3, S4–H5; formed O2–H5; Ea = 31 kcal/mol

O=C(Br)C1(C(=[O:1])[SH:2])N=C1S → O=C(Br)C1(C([OH:1])=[S:2])N=C1S ([1,3] hydrogen shift): broken S2–H3; formed O1–H3; Ea = 31 kcal/mol

O=C(S)[C:1]1(C(=O)Br)N=[C:2]1[SH:3] → O=C(S)[CH:1](N=[C:2]=[S:3])C(=O)Br (rearrangement): broken C1–C2, S3–H4; formed C1–H4; Ea = 54 kcal/mol

O=C(S)C1(C(=O)Br)C([SH:2])=[N:1]1 → O=C(S)C1(C(=O)Br)C(=[S:2])[NH:1]1 ([1,3] hydrogen shift): broken S2–H3; formed N1–H3; Ea = 61 kcal/mol